Easiest reactions found, calculated (electronic energies, gas phase; reactants and products apart; closed-shell steps only; machine-learned potential)

**C=C1N=C(C)C(C)(O)O1**
* C=C(O)/N=C(/C)C(C)=O, barrier 48 ± 1 kcal/mol, ΔE 16 ± 1 kcal/mol
* CC(=O)/N=C(/C)C(C)=O, barrier 49 ± 1 kcal/mol, ΔE -2 ± 1 kcal/mol
* C=C=NC(C)(C)C(=O)O, barrier 64 ± 1 kcal/mol, ΔE 8 ± 1 kcal/mol
* C=c1nc(C)c(=C)o1.O, barrier 65 ± 1 kcal/mol, ΔE 15 ± 1 kcal/mol
* C=C(O)/C(C)=N\C(C)=O, barrier 65 ± 1 kcal/mol, ΔE 4 ± 1 kcal/mol

* * *

**CC(O)(O)C(C)(P)C=O**
* CC(=O)C(C)(P)C=O.O, barrier 44 ± 1 kcal/mol, ΔE 12 ± 1 kcal/mol
* C/C(P)=C\O.C=C(O)O, barrier 56 ± 1 kcal/mol, ΔE 33 ± 1 kcal/mol
* C[C@@]1(O)O[C@@H](O)[C@@]1(C)P, barrier 57 ± 1 kcal/mol, ΔE 13 ± 1 kcal/mol
* C/C(O)=C(\C)C=O.OP, barrier 61 ± 1 kcal/mol, ΔE 6 ± 1 kcal/mol

* * *

**C=CN(O)N(C)COS**
* C/C=[N+](\[O-])N(C)COS, barrier 32 ± 1 kcal/mol, ΔE -6 ± 1 kcal/mol
* C/C=N\O.C/N=C/OS, barrier 42 ± 1 kcal/mol, ΔE -20 ± 1 kcal/mol
* C/C=N\O.C=NCOS, barrier 43 ± 1 kcal/mol, ΔE -11 ± 1 kcal/mol
* C=CN=O.CNCOS, barrier 44 ± 1 kcal/mol, ΔE 7 ± 1 kcal/mol

* * *

**C[C@@H]1O[C@H]1C(=C=O)C#N**
* CC1C=C(C#N)C(=O)O1, barrier 28 ± 1 kcal/mol, ΔE -45 ± 1 kcal/mol
* CC(=O)/C=C(/C#N)C=O, barrier 38 ± 1 kcal/mol, ΔE -22 ± 1 kcal/mol
* CC1OC=C(C#N)C1=O, barrier 51 ± 1 kcal/mol, ΔE -35 ± 1 kcal/mol
* C=CC(O)C(=C=O)C#N, barrier 61 ± 1 kcal/mol, ΔE -8 ± 1 kcal/mol
* CC(C=O)N=C=C=C=O, barrier 62 ± 1 kcal/mol, ΔE 1 ± 1 kcal/mol

* * *

**C[C@@]12OCO[C@@H]1C[C@H]2C(O)O**
* C[C@@]12OCO[C@@H]1C[C@H]2C=O.O, barrier 46 ± 1 kcal/mol, ΔE 11 ± 1 kcal/mol
* C[C@]12CC[C@H]1OCO2.O=CO, barrier 83 ± 1 kcal/mol, ΔE 2 ± 1 kcal/mol

* * *

**FC#CC(F)=C1CC1**
* FC=C=C(F)C1=CC1, barrier 49 ± 1 kcal/mol, ΔE 1 ± 1 kcal/mol
* C=C1CC(F)=C=C1F, barrier 53 ± 1 kcal/mol, ΔE -20 ± 1 kcal/mol
* C=C/C=C(/F)C#CF, barrier 79 ± 1 kcal/mol, ΔE -21 ± 1 kcal/mol

* * *

**C=C=C1CC=NC(C)O1**
* C=C1C(=O)CC1/N=C/C, barrier 41 ± 1 kcal/mol, ΔE -10 ± 1 kcal/mol
* C=C/N=C\CC(=O)C=C, barrier 46 ± 1 kcal/mol, ΔE -9 ± 1 kcal/mol
* C=C[C@@]12C[C@@H]1N=C(C)O2, barrier 61 ± 1 kcal/mol, ΔE -17 ± 1 kcal/mol
* C=CC1=CC=NC(C)O1, barrier 68 ± 1 kcal/mol, ΔE -26 ± 1 kcal/mol
* C=C=C(O)/C=C\N=C/C, barrier 70 ± 1 kcal/mol, ΔE 6 ± 1 kcal/mol
* C.C=C=C1C=CN=CO1, barrier 74 ± 1 kcal/mol, ΔE 11 ± 1 kcal/mol
* C=C[C@@]12CC=N[C@]1(C)O2, barrier 76 ± 1 kcal/mol, ΔE -14 ± 1 kcal/mol

* * *

**CC1C(C=N)=C1CCl**
* CC1C(=C/N)/C1=C/Cl, barrier 35 ± 1 kcal/mol, ΔE -4 ± 1 kcal/mol
* C=CC(=C=CN)CCl, barrier 36 ± 1 kcal/mol, ΔE -14 ± 1 kcal/mol
* CCC(=C=C=N)CCl, barrier 60 ± 2 kcal/mol, ΔE -11 ± 1 kcal/mol
* CC1=C(CCl)C/1=C/N, barrier 61 ± 1 kcal/mol, ΔE 9 ± 1 kcal/mol

* * *

**CCN(C)C(N)O**
* CCN(C)C=N.O, barrier 40 ± 1 kcal/mol, ΔE 5 ± 1 kcal/mol
* CCN(C)C=O.N, barrier 41 ± 1 kcal/mol, ΔE -6 ± 1 kcal/mol
* CCNC.N=CO, barrier 49 ± 1 kcal/mol, ΔE 12 ± 1 kcal/mol
* C/N=C\N.CCO, barrier 102 ± 1 kcal/mol, ΔE 15 ± 1 kcal/mol

* * *

**CCCCNC.S[C]C1=CC1**
* CCCCN(C)C(S)C1=CC1, barrier 11 ± 1 kcal/mol, ΔE -62 ± 1 kcal/mol
* CC[C@@H](CNC)[C@@H](S)C1=CC1, barrier 28 ± 1 kcal/mol, ΔE -66 ± 1 kcal/mol

* * *

**C=C1NC1(C)Br.CC(Cl)=C=O**
* C=C(Cl)C(=O)[C@@]1(C)N[C@@]1(C)Br, barrier 40 ± 1 kcal/mol, ΔE -45 ± 1 kcal/mol

* * *

**C=C[C@@H](F)[C@H](C)CCC**
* C/C=C/CC.C/C=C/F, barrier 60 ± 1 kcal/mol, ΔE 23 ± 1 kcal/mol
* C/C=C/F.C/C=C\CC, barrier 61 ± 1 kcal/mol, ΔE 24 ± 1 kcal/mol
* C/C=C/F.C=CCCC, barrier 62 ± 1 kcal/mol, ΔE 25 ± 1 kcal/mol
* C=C=CC(C)CCC.F, barrier 71 ± 1 kcal/mol, ΔE 24 ± 1 kcal/mol
* CCC[C@H]1CCC[C@H]1F, barrier 105 ± 1 kcal/mol, ΔE -17 ± 1 kcal/mol